Calculated reaction energies (gas phase, electronic energies; products apart; closed-shell steps only; machine-learned potential)

product, reaction energy (kcal/mol)

Reactions of OC1CN1C#COCF
O=CCN=C=COCF	-36.2 ± 0.6
O=CCNC#COCF	-20.7 ± 0.6
[CH2-]/[N+](C#COCF)=C\O	28.4 ± 0.6

---

Reactions of CC1(N=C(F)F)CNO1
C=N.CC(=O)N=C(F)F	-35.1 ± 0.6
CC(CN[O-])=[N+]=C(F)F	22.2 ± 2.1
C=C1CNO1.N=C(F)F	21.3 ± 0.6

---

Reactions of C=CSCNC(S)/C=C/C
C=CSC[NH2+]C([S-])/C=C/C	18.6 ± 0.7
C=CSC/N=C/C=C/C.S	11.2 ± 0.7
C=NC(S)/C=C/C.CC=S	18.2 ± 0.7
C=CSC/N=C\C=C\C.S	14.2 ± 0.7
C=CS.C=NC(S)/C=C/C	20.9 ± 0.7
C=CSCNC=C=CC.S	31.6 ± 0.7
C/C=C/[C@H](S)N1CS[C@@H]1C	-1.1 ± 0.7